Easiest reactions found, calculated (gas phase, electronic energies; reactants and products apart)

product, barrier, reaction energy (kJ/mol)

NC1(Cl)COC1.S=C=C1C=NC1
[S-]/C([NH2+]C1(Cl)COC1)=C1/C=NC1	37 ± 4	4 ± 4
SC#CC/N=C\NC1(Cl)COC1	230 ± 4	-73 ± 4

---

CC1=CCOC1/N=C\S
CC(=C/CO)/C=N/C=S	88 ± 3	44 ± 3
C[C@]12CCO[C@H]1N=CS2	224 ± 3	-89 ± 3
C[C@H]1[C@@H]2N=CS[C@H]1CO2	282 ± 3	-63 ± 3
C=C=CCO/C=N/CS	289 ± 3	124 ± 3

---

C=CC(O)PO
C/C=C\O.O=P	112 ± 2	92 ± 2
O/C=C\CPO	163 ± 2	-19 ± 2
C=C/C=P\O.O	251 ± 2	8 ± 2
OC1CCOP1	287 ± 2	-32 ± 2
C=CC1OP1O.[H][H]	305 ± 2	55 ± 2
C=CC(=O)PO.[H][H]	359 ± 2	81 ± 2

---

C=C(/C=C(/C)Cl)C(C)C
CC(C)C1=CC(C)(Cl)C1	206 ± 3	17 ± 3
C=C(Cl)/C=C(\C)C(C)C	285 ± 3	2 ± 3
C=C=CC(=C)C(C)C.Cl	295 ± 3	122 ± 3
C/C(Cl)=C/[C@]1(C)C[C@H]1C	314 ± 9	26 ± 3

---

C/C=C(\Cl)C(=N)/C=C\CC
CC/C=C\C1=C(Cl)C(C)N1	216 ± 3	64 ± 3
C/C=C(Cl)/C(N)=C/C=C/C	279 ± 9	-11 ± 3
C[C@@H]1[C@@H](C)C=CC(=N)[C@H]1Cl	387 ± 3	-93 ± 3

---

C#CC(=C=O)N1N=CO1
C#CC1=NN(C=O)C1=O	2 ± 3	-219 ± 3